Calculated start, saddle point and product (gas phase, no zero-point energy; ±2 kJ/mol)

CCC1=C(CCl)CO1 → C=C(CCl)C(=O)CC (ring opening)

17
reactant, positions in Å
C -0.434 -0.387 -2.465
C 0.067 0.611 -1.423
C -0.361 0.246 -0.057
C 0.146 -0.069 1.148
C 1.479 -0.177 1.744
Cl 1.808 1.166 2.915
C -1.272 -0.210 1.631
O -1.705 0.133 0.266
H -0.005 -1.373 -2.292
H -1.517 -0.476 -2.418
H -0.159 -0.064 -3.468
H -0.320 1.607 -1.647
H 1.155 0.674 -1.435
H 2.256 -0.119 0.989
H 1.606 -1.088 2.322
H -1.616 -1.207 1.894
H -1.628 0.538 2.335

17
transition state, 118 kJ/mol above the reactant
C -0.266 -0.141 -2.535
C 0.037 0.707 -1.304
C -0.541 0.131 -0.060
C 0.001 -0.148 1.177
C 1.373 -0.401 1.633
Cl 2.053 0.948 2.646
C -1.226 -0.282 1.902
O -1.811 -0.158 0.019
H 0.182 -1.130 -2.443
H -1.340 -0.268 -2.650
H 0.127 0.330 -3.434
H -0.392 1.705 -1.422
H 1.112 0.836 -1.167
H 2.058 -0.511 0.799
H 1.431 -1.282 2.268
H -1.400 -1.091 2.610
H -1.895 0.562 1.999

17
product, -98 kJ/mol relative to the reactant
C 0.114 -0.178 -2.115
C 0.064 1.009 -1.150
C -0.859 0.690 0.001
C -0.356 -0.225 1.085
C 1.111 -0.399 1.293
Cl 1.855 1.118 1.904
C -1.246 -0.885 1.832
O -2.004 1.093 0.021
H 0.475 -1.082 -1.623
H -0.878 -0.386 -2.510
H 0.777 0.037 -2.950
H -0.335 1.888 -1.652
H 1.063 1.245 -0.784
H 1.640 -0.642 0.377
H 1.310 -1.164 2.037
H -0.928 -1.558 2.616
H -2.303 -0.753 1.657

Changing bonds at start, saddle and product (Å; atoms numbered as listed): C7–O8 1.47, 1.97, 2.79


CO[C@]1(PC)C[C@H]1C → C/P=C1/CC1C.CO (loss of methanol)

21
reactant, positions in Å
C -2.442 -0.494 0.036
O -1.283 -0.104 0.747
C -0.085 -0.327 0.050
P 0.304 0.718 -1.403
C -0.255 2.351 -0.768
C 0.412 -1.758 0.046
C 1.029 -0.744 0.970
C 2.455 -0.299 0.790
H -3.276 -0.380 0.722
H -2.609 0.137 -0.840
H -2.375 -1.535 -0.288
H -0.844 0.400 -2.164
H -1.236 2.302 -0.302
H 0.466 2.699 -0.030
H -0.272 3.066 -1.589
H 0.996 -2.090 -0.801
H -0.256 -2.492 0.473
H 0.688 -0.809 1.994
H 2.731 -0.272 -0.262
H 2.613 0.697 1.205
H 3.131 -0.987 1.298

21
transition state, 248 kJ/mol above the reactant
C -2.553 -1.105 -0.234
O -1.665 -0.014 0.075
C -0.106 -0.219 -0.310
P 0.074 0.966 -1.662
C 0.535 2.478 -0.663
C 0.370 -1.627 -0.168
C 0.726 -0.583 0.871
C 2.130 -0.057 0.988
H -3.566 -0.726 -0.150
H -2.359 -1.465 -1.244
H -2.394 -1.894 0.493
H -1.631 0.697 -0.771
H -0.019 2.560 0.272
H 1.601 2.508 -0.444
H 0.297 3.353 -1.269
H 1.126 -1.932 -0.877
H -0.318 -2.405 0.131
H 0.179 -0.685 1.799
H 2.568 0.065 -0.002
H 2.144 0.913 1.485
H 2.749 -0.746 1.560

21
product, +73 kJ/mol relative to the reactant
C -3.244 -1.115 -0.114
O -2.285 -0.455 0.693
C 0.571 -0.077 -0.612
P 0.134 1.056 -1.731
C 0.405 2.636 -0.813
C 0.771 -1.515 -0.340
C 1.115 -0.463 0.703
C 2.555 -0.163 1.026
H -3.746 -0.426 -0.796
H -2.798 -1.924 -0.697
H -3.987 -1.540 0.555
H -1.651 -0.035 0.104
H 0.679 2.457 0.224
H 1.194 3.206 -1.304
H -0.504 3.236 -0.850
H 1.590 -2.008 -0.848
H -0.104 -2.125 -0.163
H 0.418 -0.407 1.532
H 3.170 -0.253 0.131
H 2.668 0.852 1.409
H 2.936 -0.855 1.776

Changing bonds at start, saddle and product (Å; atoms numbered as listed): O2–C3 1.40, 1.62, 3.16; P4–H12 1.41, 1.94, 2.78; O2–H12 2.99, 1.11, 0.96